Loss of methane, calculated barrier and reaction energy (electronic energies, gas phase; products apart, ions in contact; closed-shell steps only)

barrier, reaction energy in kJ/mol
- CP(C)C=[NH2+] → C.CP1C=[NH+]1: 262 ± 1, 175 ± 2
- CC(=O)CN(C)C(S)C#CO → C.CN1CC(=O)SC1C#CO: 285 ± 3, -18 ± 3
- BC/C(N)=C\C(C)C → B/C=C(N)/C=C/C.C: 299 ± 2, 24 ± 2
- CCCC(F)C(C)(C)CS → C.CCCC(F)/C(C)=C\S: 341 ± 3, 85 ± 3
- COC=[NH2+] → C.[NH2+]=C=O: 345 ± 1, 104 ± 1
- C=C(CC)[Si](C)(N)CN → C.C=C(CC)[Si](=N)CN: 345 ± 3, 207 ± 3
- CC(C=C=N)CCl → C.N#C/C=C/CCl: 345 ± 2, -17 ± 2
- CC(O)([SiH3])CCNC=O → C.O=CNCCC(=O)[SiH3]: 364 ± 3, 41 ± 3
- CC(O)(CCl)N1CC1 → C.O=C(CCl)N1CC1: 365 ± 2, 30 ± 2
- CC1=C([C@](C)(O)SO)[C@H]1[SiH3] → C.CC1=C(C(=O)SO)C1[SiH3]: 368 ± 3, 5 ± 3
- C/N=C(\C)SC(S)C(C)(N)N → C.C/N=C1\N[C@](C)(N)[C@H](S)S1: 385 ± 3, -2 ± 3
- CSC(C[SiH](C)C)SC → C.C/[SiH]=C\C(SC)SC: 388 ± 3, 211 ± 3
- CPC1(C)CC(=O)CO1 → C.C/P=C1/CC(=O)CO1: 420 ± 3, 76 ± 3
- CCC(C)(NN)C(C)=O → C.CC/C(=N/N)C(C)=O: 431 ± 3, 31 ± 3
- CCC(F)(Br)C(C)=N → C.CCC(F)(Br)C#N: 432 ± 2, 57 ± 2